Computed reactant, transition state and product (gas phase, no zero-point energy; machine-learned potential, ±3 kJ/mol)

CCC(N)(C#N)CC(F)F → CCC(N)(C#N)/C=C/F.F (loss of hydrogen fluoride)

Start (Å)
C -0.2 -0.1 -0.5
N -1.4 0.4 -1.2
C 0.9 0.1 -1.5
N 1.8 0.2 -2.2
C 0.0 0.8 0.7
C -0.3 -1.5 -0.1
C 0.9 -2.1 0.6
C -0.1 2.3 0.4
F -1.4 2.7 0.5
F 0.6 3.0 1.4
H -1.7 -0.2 -1.9
H -2.2 0.5 -0.6
H 1.0 0.6 1.1
H -0.7 0.6 1.5
H -1.2 -1.6 0.6
H -0.5 -2.1 -1.0
H 1.1 -1.6 1.6
H 0.8 -3.2 0.8
H 1.8 -2.0 -0.0
H 0.3 2.6 -0.6

Saddle point (Å), 276 kJ/mol above the start
C -0.0 -0.0 -0.6
N -1.2 0.5 -1.3
C 1.1 -0.0 -1.5
N 2.1 -0.0 -2.2
C 0.2 0.9 0.6
C -0.3 -1.5 -0.1
C 0.9 -2.1 0.6
C -0.1 2.3 0.4
F -1.8 1.9 1.3
F 0.5 3.1 1.2
H -1.4 -0.1 -2.1
H -2.0 0.6 -0.7
H 1.0 0.7 1.2
H -0.9 1.0 1.2
H -1.1 -1.5 0.5
H -0.5 -2.1 -1.0
H 1.1 -1.6 1.6
H 0.7 -3.1 0.9
H 1.8 -2.1 0.0
H -0.6 2.7 -0.4

Product (Å), 77 kJ/mol from the start
C 0.1 0.0 -0.7
N -1.1 0.6 -1.4
C 1.2 -0.1 -1.6
N 2.1 -0.2 -2.3
C 0.5 1.0 0.4
C -0.2 -1.3 -0.1
C 0.9 -2.0 0.7
C 0.1 2.3 0.4
F -2.4 0.8 1.5
F 0.5 3.1 1.3
H -1.2 0.1 -2.3
H -1.9 0.5 -0.9
H 1.2 0.7 1.2
H -1.6 1.1 1.4
H -1.1 -1.2 0.6
H -0.6 -2.0 -0.9
H 1.2 -1.5 1.6
H 0.6 -3.0 0.9
H 1.8 -2.1 0.0
H -0.5 2.8 -0.3

Changing bonds at start, saddle and product (Å; atoms numbered as listed): C5–H14 1.09, 1.29, 2.31; C8–F9 1.36, 1.99, 3.17; F9–H14 2.43, 1.31, 0.93